Calculated relative energies of isomers, kcal/mol (electronic energies, gas phase; best shapes found)

C[SiH]1OCNCC1=C=O < C=C(C=O)[SiH](C)OC=N < C=NCC(=C=O)[SiH](C)O < C[SiH2]C(=C=O)CNC=O < C[SiH]1OC=[NH+]C/C1=C/[O-] < C=[SiH]OCNCC=C=O
0.0, 5.2 ± 0.6, 5.4 ± 0.6, 23.3 ± 0.6, 24.9 ± 0.6, 59.9 ± 0.6

---

C=CCC(=O)OC(C)=O < CC(=O)OC1C=CCO1 < CC1OCC=CC(=O)O1 < C=C/C=C(/O)OC(C)=O < C=C1OCCCC(=O)O1 < C=C/C=C(\O)OC(C)=O < C=CCC(=O)OC(=C)O < CC(=O)OC1(O)C=CC1
0.0, 6.7 ± 0.4, 9.6 ± 0.4, 11.1 ± 0.4, 13.1 ± 0.4, 14.3 ± 0.4, 18.6 ± 0.4, 19.0 ± 0.4

---

C#[N+][BH2-]C1(C(=S)Cl)C=NC1 < B[C@]12C(N=C)=N[C@H]1S[C@@H]2Cl < B[C@@]1(C(=S)Cl)C=N[C@H]1N=C < C=[NH+][C@]12[BH2-][C@@]1(C(=S)Cl)C=N2
0.0, 14.9 ± 0.7, 15.9 ± 0.7, 23.5 ± 0.7

---

C#CCC(=O)OC(=O)Cc1ccc(Cl)cc1 < O=C1C=C=COC(Cc2ccc(Cl)cc2)O1 < C#CC[C@@]12OC(=O)CC3=C[C@@H]1C(Cl)=C[C@H]3O2
0.0, 22.5 ± 1.1, 60.2 ± 1.1